Computed reactions and barriers (gas phase, electronic energies; products apart; ±3 kJ/mol)

C(=[CH2:1])[O:2][CH:3]1N=[CH:4]CCN1 → C([CH2:1][CH:4]1CCN[CH:3]=N1)=[O:2] ([3,3] sigmatropic shift): broken O2–C3; formed C1–C4; barrier 127 kJ/mol, ΔE = -92 kJ/mol

C1=N[CH:3]([O:2]C=[CH2:1])[NH:4]CC1 → C([CH3:1])=[O:2].C1=N[CH:3]=[N:4]CC1 (loss of acetaldehyde): broken O2–C3, N4–H5; formed C1–H5; barrier 140 kJ/mol, ΔE = +10 kJ/mol

C=C[O:1][CH:2]1N=CCC[NH:3]1 → C1=N[CH:2]=[N:3]CC1.C=C[OH:1] (fragmentation): broken O1–C2, N3–H4; formed O1–H4; barrier 172 kJ/mol, ΔE = +49 kJ/mol

C=[CH:1][O:2][CH:3]1N=[CH:4]CCN1 → C1C[CH2:4]N=[CH:3]N1.C=[C:1]=[O:2] (loss of ketene): broken C1–H5, O2–C3; formed C4–H5; barrier 175 kJ/mol, ΔE = +8 kJ/mol

C=C[O:1][CH:2]1N=C[CH2:3]CN1 → C1=[CH:3]CN[CH:2]=N1.C=C[OH:1] (fragmentation): broken O1–C2, C3–H4; formed O1–H4; barrier 196 kJ/mol, ΔE = +38 kJ/mol

C=CO[CH:1]1N=[CH:2]C[CH2:3][NH:4]1 → C=CO/[CH:1]=N\[CH2:2]C[CH:3]=[NH:4] (rearrangement): broken C1–N4, C3–H5; formed C2–H5; barrier 278 kJ/mol, ΔE = +42 kJ/mol